Reactions found by calculation (gas phase, no zero-point energy; reactants and products apart; from a machine-learned potential, ±0.8 kcal/mol)

Br[C@@]12O[O:3][C@@H:2]1[NH:1]2.O=CCC1CC1>>BrC1(O[OH:3])[N:1]=[CH:2]1.O=CCC1CC1
broken N1–H4, C2–O3; formed O3–H4
activation energy 35 kcal/mol, energy change -4 kcal/mol

Br[C@@]12OO[C@@H]1[NH:1]2.C1CC1C[CH:3]=[O:2]>>Br[C@@]12OO[C@@H]1[N:1]2[C@H:3](CC1CC1)[OH:2]
broken N1–H4; formed N1–C3, H4–O2
activation energy 40 kcal/mol, energy change -16 kcal/mol